Easiest reactions found, calculated (gas phase, electronic energies; reactants and products apart; closed-shell steps only; machine-learned potential)

# CC(F)/C(N)=C(\O)ON
* C/C=C(\N)C(=O)ON.F, Ea = 21.0 ± 0.6 kcal/mol, reaction energy -15.3 ± 0.6 kcal/mol


# NC(Cl)CBS.O/C=C(/F)Cl
* N[C@@H](Cl)CB(S)[C@@H](O)[C@@H](F)Cl, Ea = 17.7 ± 0.8 kcal/mol, reaction energy -34.5 ± 0.8 kcal/mol
* N[C@@H](Cl)C[C@@](F)(Cl)[C@@H](O)BS, Ea = 47.2 ± 0.8 kcal/mol, reaction energy -25.2 ± 0.8 kcal/mol
* N[C@@H](Cl)CB(S)OC[C@H](F)Cl, Ea = 57.1 ± 0.8 kcal/mol, reaction energy -63.1 ± 0.8 kcal/mol


# C=C(CCC=N)NC
* C/N=C1\CCC(N)C1, Ea = 45.9 ± 0.6 kcal/mol, reaction energy -15.1 ± 0.6 kcal/mol
* C/N=C1/CCC(N)C1, Ea = 49.5 ± 0.6 kcal/mol, reaction energy -14.7 ± 0.6 kcal/mol
* CNC1(C)CCC=N1, Ea = 59.6 ± 0.6 kcal/mol, reaction energy -14.6 ± 0.6 kcal/mol
* CNC1(C)CC=CN1, Ea = 60.4 ± 0.6 kcal/mol, reaction energy -8.2 ± 0.6 kcal/mol
* C/N=C(/C)CCC=N, Ea = 64.5 ± 0.6 kcal/mol, reaction energy -1.6 ± 0.6 kcal/mol


# CC=C=C(C)C(F)(F)SC
* C/C=C\C(C)=C(F)F.C=S, Ea = 40.6 ± 0.7 kcal/mol, reaction energy 19.8 ± 0.7 kcal/mol
* C/C=C(F)/C(C)=C(/F)SC, Ea = 59.9 ± 0.7 kcal/mol, reaction energy -8.0 ± 0.7 kcal/mol
* CC#C/C(C)=C(\F)SC.F, Ea = 61.1 ± 0.7 kcal/mol, reaction energy 16.0 ± 0.7 kcal/mol
* CC#CC(C)=C(F)F.CS, Ea = 63.4 ± 0.7 kcal/mol, reaction energy 24.0 ± 0.7 kcal/mol


# C=C(F)C(=C)OC
* COC1=C(F)CC1, Ea = 47.0 ± 0.6 kcal/mol, reaction energy 10.5 ± 0.5 kcal/mol
* C=[O+][C-](C)C(=C)F, Ea = 59.7 ± 0.5 kcal/mol, reaction energy 42.0 ± 0.5 kcal/mol
* C=C=C(C)F.C=O, Ea = 69.6 ± 0.5 kcal/mol, reaction energy 30.6 ± 0.5 kcal/mol
* C=C(F)C(=O)CC, Ea = 77.1 ± 0.5 kcal/mol, reaction energy -19.6 ± 0.5 kcal/mol
* C#CC(=C)OC.F, Ea = 79.6 ± 0.5 kcal/mol, reaction energy 29.4 ± 0.5 kcal/mol
* C#CC(=C)F.CO, Ea = 83.2 ± 0.5 kcal/mol, reaction energy 37.7 ± 0.5 kcal/mol
* C=C1OCC1(C)F, Ea = 103.4 ± 0.5 kcal/mol, reaction energy 0.0 ± 0.5 kcal/mol
* C=C(O)/C(F)=C\C, Ea = 110.4 ± 0.5 kcal/mol, reaction energy -8.7 ± 0.5 kcal/mol


# OC(O)C1NO1
* N=CO.O=CO, Ea = 39.2 ± 2.0 kcal/mol, reaction energy -53.8 ± 0.4 kcal/mol
* N=C=O.OCO, Ea = 39.5 ± 2.1 kcal/mol, reaction energy -50.9 ± 0.4 kcal/mol
* O.O=CC1NO1, Ea = 49.5 ± 0.4 kcal/mol, reaction energy 14.3 ± 0.4 kcal/mol


# CC(=O)OBr.OCC1(Cl)CO1
* C[C@@](O)(OBr)OC[C@@]1(Cl)CO1, Ea = 40.6 ± 0.8 kcal/mol, reaction energy -1.4 ± 0.8 kcal/mol


# CS[C@@H]1CC[C@]1(CN)SCF
* C=N.CS[C@@H]1CC[C@@H]1SCF, Ea = 107.2 ± 0.8 kcal/mol, reaction energy 26.5 ± 0.8 kcal/mol


# CSC(=S)N(C)C(C)=O
* CSC(=NC(C)=O)SC, Ea = 65.7 ± 0.6 kcal/mol, reaction energy 4.0 ± 0.6 kcal/mol
* CC(=O)[N+](C)(C)C(=S)[S-], Ea = 71.7 ± 0.6 kcal/mol, reaction energy 24.0 ± 0.6 kcal/mol
* C=C(O)N(C)C(=S)SC, Ea = 73.5 ± 0.7 kcal/mol, reaction energy 16.0 ± 0.6 kcal/mol
* C=[N+](C(C)=O)C([S-])SC, Ea = 82.8 ± 2.1 kcal/mol, reaction energy 45.0 ± 0.6 kcal/mol
* C=S.CC(=O)N(C)C=S, Ea = 100.6 ± 0.7 kcal/mol, reaction energy 26.1 ± 0.7 kcal/mol


# C#CC(=C)/C(C)=C(/N)F
* C#CC1=C(C)C(N)(F)C1, Ea = 40.8 ± 0.6 kcal/mol, reaction energy -1.4 ± 0.6 kcal/mol
* C=C1C(=C)C1(C)C(=N)F, Ea = 51.4 ± 0.6 kcal/mol, reaction energy 3.5 ± 0.6 kcal/mol
* C#CC(=C)C(C)=C=N.F, Ea = 54.8 ± 0.6 kcal/mol, reaction energy 16.8 ± 0.6 kcal/mol
* C#C/C(C)=C(\C)C(=N)F, Ea = 59.2 ± 0.6 kcal/mol, reaction energy -11.9 ± 0.6 kcal/mol


# O=C1N[C@@]2(F)C[C@H]2C(Cl)=C1F
* [O-]C1=C(F)C(Cl)=CCC(F)=[NH+]1, Ea = 23.9 ± 0.8 kcal/mol, reaction energy 23.3 ± 0.8 kcal/mol
* OC1=N[C@@]2(F)C[C@H]2C(Cl)=C1F, Ea = 45.1 ± 0.8 kcal/mol, reaction energy 7.0 ± 0.8 kcal/mol
* C=C1NC(=O)C(F)=C(Cl)C1F, Ea = 51.2 ± 2.1 kcal/mol, reaction energy -7.3 ± 0.8 kcal/mol
* N=C(F)C/C=C(/Cl)C(F)=C=O, Ea = 57.2 ± 0.8 kcal/mol, reaction energy 27.2 ± 0.8 kcal/mol
* F.O=C1N=C2CC2C(Cl)=C1F, Ea = 69.0 ± 0.8 kcal/mol, reaction energy 40.9 ± 0.8 kcal/mol
* F.O=C1NC2=C(C2)C(Cl)=C1F, Ea = 72.7 ± 0.8 kcal/mol, reaction energy 41.4 ± 0.8 kcal/mol
* CC1C(F)=NC(=O)C(F)=C1Cl, Ea = 85.8 ± 0.8 kcal/mol, reaction energy -10.9 ± 0.8 kcal/mol
* O=C1[NH2+][C@@]2(F)[CH-][C@H]2C(Cl)=C1F, Ea = 86.3 ± 0.8 kcal/mol, reaction energy 79.8 ± 0.8 kcal/mol


# CCC(=O)C(C)(N)C=N
* C/C(N)=C/N.CC=C=O, Ea = 66.8 ± 0.6 kcal/mol, reaction energy 28.5 ± 0.6 kcal/mol
* CC[C@@]1(O)N=C[C@]1(C)N, Ea = 78.4 ± 0.7 kcal/mol, reaction energy 16.6 ± 0.6 kcal/mol
* C=C.CC(N)(C=N)C=O, Ea = 84.3 ± 0.6 kcal/mol, reaction energy 33.1 ± 0.6 kcal/mol
* C=N.CCC(=O)C(C)=N, Ea = 103.8 ± 0.8 kcal/mol, reaction energy 22.0 ± 0.6 kcal/mol